Loss of isocyanic acid: 6 computed examples (electronic energies, gas phase; products apart; closed-shell steps only; ±0.7 kcal/mol)

(barrier, reaction energy; kcal/mol)
CCC(F)COC#N | C=C(F)CC.N=C=O | 40 | -11
N#CC(Cc1ccc(Cl)cc1)C(N)=O | N#CCCc1ccc(Cl)cc1.N=C=O | 87 | +16
Cc1ccc(CC(C#N)C(N)=O)cc1 | Cc1ccc(CCC#N)cc1.N=C=O | 87 | +15
N#CC(N)(N=C=O)[NH+]=[SiH-] | N#C[C-](N)[N+]#[SiH].N=C=O | 34 | +6
N#CC(CB(O)O)C(N)=O | N#CCCB(O)O.N=C=O | 94 | +18
N#CC(CS)C(N)=O | N=C=CCS.N=C=O | 63 | +42